Isomers, calculated energies in kJ/mol (gas phase, no zero-point energy; best shapes found)

isomer,energy
C[C@H]1OC(=S)[C@H]1[C@@H](C)N(N)S,0
C[C@H]1OC(S)=C1[C@@H](C)N(N)S,76 ± 3
C[C@H]1OC(=S)[C@H]1[C@@H](C)N([NH3+])[S-],91 ± 3
C[C-]([C@@H]1C(=S)O[C@@H]1C)N([NH3+])S,273 ± 3

isomer,energy
CCCCN(C)C(=O)C(C)C,0
CC(C)C1(O)CCCCN1C,30 ± 3
CNCCCCC(=O)C(C)C,58 ± 3

isomer,energy
NCCCC(=S)CO,0
NCC/C=C(\S)CO,24 ± 2
NCCCC1(S)CO1,73 ± 2

isomer,energy
C[C@@]12CON[C@@H](C1)C2,0
C=C/C=C(/C)CON,20 ± 2
CC1(CON)C=CC1,63 ± 2

isomer,energy
OCC1([SiH3])CCBNN1O,0
BNN(O)C([SiH3])(C=C)CO,96 ± 3
BNN(O)[C@]1([SiH3])CO[C@@H]1C,131 ± 3

isomer,energy
CN(CN)/C(CF)=N/S,0
C/N=C(\CF)N(S)CN,6 ± 3
C/N=C(\CF)[N-]C[NH2+]S,198 ± 3

isomer,energy
CC(C)C(=C=O)C=S,0
CC(C)C(=O)C=C=S,3 ± 2
CC(C)C(=O)C1=CS1,144 ± 2
CC(C)=C(O)C1=CS1,169 ± 2
CC(C)C1=[O+]C=C1[S-],275 ± 9

isomer,energy
C/C(C#N)=C(/F)C=O,0
C=C(C#N)/C(F)=C\O,27 ± 2
[C-]#[N+]/C(C)=C(\F)C=O,93 ± 2
CC1(C#N)OC=C1F,131 ± 2
CC(=C=N)C(F)=C=O,153 ± 2

isomer,energy
C=CC1CCC1(Cl)Cl,0
C=CC(Cl)(Cl)/C=C\C,11 ± 2
C/C=C\[C@]1(Cl)C[C@@H]1Cl,24 ± 2
C=C[C@H]1[C@@H](C)C1(Cl)Cl,37 ± 2
C[C@H]1C[C@@H]2[C@H]1C2(Cl)Cl,55 ± 2

isomer,energy
CC1(N=O)CNC(=S)S1,0
CC1(SN=O)CNC1=S,72 ± 3
CC(C=N)(C=S)SN=O,121 ± 3
CC1(SN=O)CN=C1S,127 ± 3
CC12CN=C1SN(O)S2,170 ± 3
CC12CN=C1SONS2,186 ± 3
C=[NH+]/C([S-])=C(/C)SN=O,189 ± 3